Partners for O=C1C=C(C2CO2)C(=O)N1: lowest computed barriers found (gas phase, electronic energies; relative to separate molecules; ±0.04 eV)

| partner | products | barrier (eV) | reaction energy (eV) |
|---|---|---|---|
| 1,3-butadiene | O=C1NC(=O)[C@@]2([C@@H]3CO3)CC=CC[C@@H]12 | 0.55 | -1.94 |
| isoprene | CC1=CC[C@@]2([C@H]3CO3)C(=O)NC(=O)[C@H]2C1 | 0.65 | -1.99 |
| phenol | O=C1NC(=O)[C@]2([C@@H]3CO3)[C@H]1[C@@H]1C=C[C@H]2C(O)=C1 | 1.14 | -0.16 |
| hydrogen cyanide | N=COC1=NC(=O)C=C1C1CO1 | 1.49 | +0.73 |
| hydroxylamine | NO[C@@]1(O)NC(=O)C=C1[C@@H]1CO1 | 1.63 | -0.10 |